[R]C1CCCO1: computed barriers for 12 substituents R (gas phase, electronic energies; closed-shell steps only; lowest routes found; machine-learned potential)

R = tert-butyl: CC(C)(C)C1CCCO1 → CC(C)(C)CCCC=O

| R | barrier (kcal/mol) | reaction energy (kcal/mol) |
|---|---|---|
| vinyl | 72.6 ± 2.0 | -1.7 ± 0.3 |
| 4-cyanophenyl | 74.5 ± 2.2 | -1.9 ± 0.9 |
| phenyl | 76.9 ± 2.0 | -1.9 ± 0.4 |
| trimethylsilyl | 82.1 ± 2.1 | -5.0 ± 0.6 |
| tert-butyl | 87.3 ± 2.0 | -0.1 ± 0.4 |
| methoxymethyl | 87.8 ± 2.0 | -1.6 ± 0.3 |
| isopropyl | 89.0 ± 2.0 | 0.7 ± 0.3 |
| ethyl | 89.5 ± 2.0 | -0.4 ± 0.3 |
| allyl | 89.8 ± 2.0 | -0.4 ± 0.3 |
| hydroxymethyl | 89.8 ± 2.0 | 1.6 ± 0.3 |
| 2-hydroxyethyl | 90.2 ± 2.0 | 2.8 ± 0.3 |
| propargyl | 90.2 ± 2.0 | -0.4 ± 0.3 |